Computed reactions, easiest found (gas phase, no zero-point energy; reactants and products apart; closed-shell steps only; from a machine-learned potential)

reactant: N#CC#CC1=COCCN1
product: C=C.N#CC#CC(=N)C=O
barrier: 57 ± 1 kcal/mol
reaction energy: 28 ± 1 kcal/mol

reactant: N#CC#CC1=COCCN1
product: CCOC1N=C1C#CC#N
barrier: 94 ± 2 kcal/mol
reaction energy: 36 ± 1 kcal/mol


reactant: CC1=C(C)C([SiH2]O)C1
product: C=C(C)/C(C)=C\[SiH2]O
barrier: 32 ± 1 kcal/mol
reaction energy: -6 ± 1 kcal/mol

reactant: CC1=C(C)C([SiH2]O)C1
product: CC1=CCC1C.O=[SiH2]
barrier: 43 ± 1 kcal/mol
reaction energy: 48 ± 1 kcal/mol

reactant: CC1=C(C)C([SiH2]O)C1
product: CC1=C(C)CC1.O=[SiH2]
barrier: 69 ± 1 kcal/mol
reaction energy: 46 ± 1 kcal/mol

reactant: CC1=C(C)C([SiH2]O)C1
product: C[C@H]1[C@H]2C[C@]1(C)O[SiH2]2
barrier: 70 ± 1 kcal/mol
reaction energy: 4 ± 1 kcal/mol

reactant: CC1=C(C)C([SiH2]O)C1
product: C=C1CC=C1C.O[SiH3]
barrier: 78 ± 1 kcal/mol
reaction energy: 35 ± 1 kcal/mol


reactant: CNC(S)[SiH2]S
product: C[NH2+]C([S-])[SiH2]S
barrier: 27 ± 1 kcal/mol
reaction energy: 13 ± 1 kcal/mol

reactant: CNC(S)[SiH2]S
product: CN/C=[SiH]/S.S
barrier: 54 ± 1 kcal/mol
reaction energy: 35 ± 1 kcal/mol

reactant: CNC(S)[SiH2]S
product: C[NH+](CS)[SiH2][S-]
barrier: 63 ± 1 kcal/mol
reaction energy: -8 ± 1 kcal/mol


reactant: C/N=C1\CC1=S.CC1(N)C=C1N
product: CNC1=C(SNC2=CC2(C)N)C1
barrier: 26 ± 1 kcal/mol
reaction energy: -9 ± 1 kcal/mol

reactant: C/N=C1\CC1=S.CC1(N)C=C1N
product: CN[C@]1([C@H]2C(=N)[C@@]2(C)N)CC1=S
barrier: 28 ± 1 kcal/mol
reaction energy: -42 ± 1 kcal/mol


reactant: CC(=O)[C@H]1OC[C@@]1(F)Cl
product: C/C(O)=C1\OCC1(F)Cl
barrier: 66 ± 1 kcal/mol
reaction energy: 10 ± 1 kcal/mol

reactant: CC(=O)[C@H]1OC[C@@]1(F)Cl
product: C=C(F)Cl.CC(=O)C=O
barrier: 68 ± 2 kcal/mol
reaction energy: 10 ± 1 kcal/mol

reactant: CC(=O)[C@H]1OC[C@@]1(F)Cl
product: CC(=O)C1OC=C1F.Cl
barrier: 68 ± 1 kcal/mol
reaction energy: 29 ± 1 kcal/mol

reactant: CC(=O)[C@H]1OC[C@@]1(F)Cl
product: CC(=O)C1=C(Cl)CO1.F
barrier: 72 ± 1 kcal/mol
reaction energy: 17 ± 1 kcal/mol

reactant: CC(=O)[C@H]1OC[C@@]1(F)Cl
product: CC(=O)C1OC=C1Cl.F
barrier: 76 ± 1 kcal/mol
reaction energy: 19 ± 1 kcal/mol


reactant: C=CC(F)(N=S)/C(N)=C/C
product: C=C[C@]1(F)N(S)[C@]1(N)C=C
barrier: 30 ± 2 kcal/mol
reaction energy: 3 ± 2 kcal/mol

reactant: C=CC(F)(N=S)/C(N)=C/C
product: C=CC1(F)NSN/C1=C\C
barrier: 41 ± 2 kcal/mol
reaction energy: -17 ± 2 kcal/mol

reactant: C=CC(F)(N=S)/C(N)=C/C
product: C=C/C(F)=N/S.CC#CN
barrier: 42 ± 2 kcal/mol
reaction energy: 15 ± 2 kcal/mol

reactant: C=CC(F)(N=S)/C(N)=C/C
product: C#C.C/C=C(N)/C(F)=N/S
barrier: 48 ± 2 kcal/mol
reaction energy: 12 ± 2 kcal/mol


reactant: OCSC#CF
product: C=O.FC=C=S
barrier: 31 ± 1 kcal/mol
reaction energy: -1 ± 1 kcal/mol

reactant: OCSC#CF
product: OCC(F)=C=S
barrier: 47 ± 1 kcal/mol
reaction energy: -23 ± 1 kcal/mol

reactant: OCSC#CF
product: C=O.FC#CS
barrier: 50 ± 1 kcal/mol
reaction energy: 20 ± 1 kcal/mol


reactant: CON(S)CC1CC1
product: CO.S=NCC1CC1
barrier: 37 ± 1 kcal/mol
reaction energy: -2 ± 2 kcal/mol

reactant: CON(S)CC1CC1
product: CO/N=C/C1CC1.S
barrier: 58 ± 2 kcal/mol
reaction energy: -2 ± 1 kcal/mol